[R]CCC(Br)NC(C)=O (dissociation): computed barriers for 5 substituents R (gas phase, no zero-point energy; lowest routes found; from a machine-learned potential, ±0.7 kcal/mol)

R = methoxymethyl: COCCCC(Br)NC(C)=O → COCCC/C=[NH+]/C(C)=O.[Br-]

barrier, kcal/mol
CC(=O)NC(Br)CCN → CC(=O)/[NH+]=C/CCN.[Br-]: 26.2
CC(=O)CCC(Br)NC(C)=O → CC(=O)CC/C=[NH+]/C(C)=O.[Br-]: 27.2
CCC(Br)NC(C)=O → CC/C=[NH+]/C(C)=O.[Br-]: 28.1
C=CCCC(Br)NC(C)=O → C=CCC/C=[NH+]/C(C)=O.[Br-]: 29.2
COCCCC(Br)NC(C)=O → COCCC/C=[NH+]/C(C)=O.[Br-]: 30.5